Isomers, calculated energies in kcal/mol (gas phase, electronic energies; best shapes found; from a machine-learned potential, ±0.6 kcal/mol)

C[C@H]1C[C@]1(N)C(N)=C=O < C=C(N)C(C)OC#CN < C=C(N)C(C)O[C]C=N
0.0, 26.0, 45.8

C=CC(=S)Cl < S=C/C=C/Cl < S=C=CCCl < SC#CCCl
0.0, 2.2, 7.0, 21.4

CC(=O)OCC(=O)O[C@H]1CC[C@@H](O)O1 < CC(=O)OCC(=O)OC(=O)CCCO < CC(=O)OCC(=O)O/C(O)=C/CCO
0.0, 2.8, 19.8